[4+2] cycloaddition: 15 computed examples (gas phase, no zero-point energy; relative to separate molecules; machine-learned potential, ±0.8 kcal/mol)

barrier in kcal/mol
NC=C=C=C=O.S=c1cc(Cl)[nH]o1 | N[C@H]1C#CC(=O)[C@@]2(Cl)NOC(=S)[C@@H]12 | 14.1
C/C(Br)=C1\NP1.C=C1CCC1=S | C[C@]1(Br)SC2=C(CC2)C[C@]12NP2 | 16.4
C=CC(=N)CF.NC1C=C1Br | N[C@H]1[C@@H]2NC(CF)=CC[C@]12Br | 16.9
C=C(C#N)CBr.C=N/C(O)=N/C | CN1CC(C#N)(CBr)CN=C1O | 19.6
C=CC1C=C1C.FC(F)=C=C=S | CC1=C[C@H]1[C@H]1CSC#CC1(F)F | 26.3
C1=CCC=C1.O=C=NCF | FC/N=C1\O[C@H]2C=C[C@@H]1C2 | 27.6
C1=CCC=C1.NCN=C=O | NC/N=C1\O[C@H]2C=C[C@@H]1C2 | 29.0
C1=CCC=C1.N#Cc1ccc(CN=C=O)cc1 | N#C[C@]12C=CC(CN=C=O)=C[C@H]1[C@H]1C=C[C@@H]2C1 | 29.0
C=CC(=C)OC.CN=C=O | C/N=C1\CC(OC)=CCO1 | 36.9
COCCN=C=O.c1cc[nH]c1 | COCCN1C(=O)[C@H]2C=C[C@@H]1N2 | 39.0
O=C=NCc1ccco1.c1c[nH]cn1 | C1=N[C@H]2N[C@@H]1/C(=N/Cc1ccco1)O2 | 39.1
O=C=NCCC(=O)O.c1ccoc1 | O=C(O)CCN1C(=O)[C@H]2C=C[C@@H]1O2 | 39.6
C=CC=C.COCCN=C=O | COCCN1CC=CCC1=O | 40.0
C=CCCN=C=O.c1c[nH]cn1 | C=CCCN1C(=O)[C@H]2C=N[C@@H]1N2 | 43.6
CCN=C=O.c1c[nH]cn1 | CCN1C(=O)[C@H]2N=C[C@@H]1N2 | 43.9